C1CS1 with 6 partners: lowest computed barriers found (electronic energies, gas phase; relative to the pair in contact; ±1.5 kJ/mol)

- methoxide → COCC[S-] (barrier 4 kJ/mol, reaction energy -146 kJ/mol)
- fluoride → FCC[S-] (barrier 7 kJ/mol, reaction energy -87 kJ/mol)
- hydroxide → OCC[S-] (barrier 18 kJ/mol, reaction energy -172 kJ/mol)
- acetaldehyde enolate → C=COCC[S-] (barrier 34 kJ/mol, reaction energy -56 kJ/mol)
- cyanide → N#CCC[S-] (barrier 35 kJ/mol, reaction energy -124 kJ/mol)
- acetate → CC(=O)OCC[S-] (barrier 44 kJ/mol, reaction energy -16 kJ/mol)